Isomers by computed energy, kcal/mol (gas phase, no zero-point energy; best shapes found; ±0.7 kcal/mol)

CC1=C/C(=C(\O)S)N=CC1 < C=C1C=C(C(O)S)N=CC1 < CC1=CC2=N[C@H](C1)[C@@]2(O)S
0.0, 8.1, 67.5